Loss of chloromethane: 4 computed examples (gas phase, no zero-point energy; products apart; closed-shell steps only; machine-learned potential, ±0.018 eV)

(reaction energy; eV)
CCSC(C)(Cl)SC>>CCSC(C)=S.CCl  +0.41
CC(C#N)CCl>>C=CC#N.CCl  +1.10
N/N=C(/O)CCl>>CCl.NN=C=O  +0.62
CC(N)(F)CCl>>CC(=N)F.CCl  +0.79